Isomers, calculated energies in kJ/mol (gas phase, no zero-point energy; best shapes found; from a machine-learned potential, ±2 kJ/mol)

CP(C=O)C(N)=S  0
CP1C(=N)SC1O  45
CP(C=O)C(=N)S  63
C[PH+](C=O)C(=N)[S-]  122